Calculated barriers (electronic energies, gas phase; closed-shell steps only; from a machine-learned potential)

reaction, barrier (kcal/mol)
C#CN(C)N(C)C#CC -> CN=C=CC(C)=C=NC | 16.2 ± 0.6
C#CN(C)N(C)C#CC -> C=C=NC.C=NC#CC | 32.3 ± 0.6
C#CN(C)N(C)C#CC -> C#CN=C.CC=C=NC | 32.9 ± 0.6
CS/C(O)=C1/CCCOP1C -> CP1OCCCC1=C=O.CS | 41.3 ± 0.8
CS/C(O)=C1/CCCOP1C -> C/P=C(\CCCO)C(=O)SC | 50.1 ± 0.8
CS/C(O)=C1/CCCOP1C -> C=C(C(=O)SC)P(C)OCC | 72.5 ± 0.8
CS/C(O)=C1/CCCOP1C -> C=CC/C(=C(\O)SC)P(C)O | 78.4 ± 0.8
CS/C(O)=C1/CCCOP1C -> CP/C(CCC=O)=C(/O)SC | 88.6 ± 0.8
CC1(C(=O)Br)CCO1 -> Br.C=C1CCO1.[C-]#[O+] | 40.4 ± 0.7
CC1(C(=O)Br)CCO1 -> CC1(Br)CCOC1=O | 51.6 ± 0.6
CC1(C(=O)Br)CCO1 -> C=C(C)C(=O)Br.C=O | 56.7 ± 2.1
CC1(C(=O)Br)CCO1 -> CC1(C=O)CC=[O+]1.[Br-] | 62.6 ± 0.6
CC1(C(=O)Br)CCO1 -> C=C(CCO)C(=O)Br | 64.5 ± 0.6
CC1(C(=O)Br)CCO1 -> C=C.CC(=O)C(=O)Br | 65.6 ± 0.6
CC1(C(=O)Br)CCO1 -> CC(=C=O)OCCBr | 80.2 ± 0.6
COC1(CC(C)=N)CSC1=O -> CO[C@]12CS[C@@]1(O)N=C(C)C2 | 48.9 ± 0.8
COC1(CC(C)=N)CSC1=O -> C=C(CC(C)=N)OC.O=C=S | 55.5 ± 0.8
COC1(CC(C)=N)CSC1=O -> C=O.CC(=N)CC1=C(O)SC1 | 71.4 ± 0.8
COC1(CC(C)=N)CSC1=O -> CC#N.COC1(C)CSC1=O | 102.5 ± 0.8
CN(O)C(F)C(C)(C)CO -> C/N=C(/F)C(C)(C)CO.O | 66.1 ± 0.7
CN(O)C(F)C(C)(C)CO -> C=O.CC(C)C(F)N(C)O | 91.7 ± 0.7
O=C1CC2ON=C=C12 -> N#CC1(C=O)CC1=O | 5.7 ± 2.1